Calculated barriers (gas phase, no zero-point energy; ±3 kJ/mol)

product, barrier (kJ/mol)

**CCP(C)SC(C)(C)N**
C=C(C)N.CCP(C)S	169
C=C(C)SP(C)CC.N	310  (loss of ammonia)
C=PCC.CC(C)(N)S	318